Calculated reactions, lowest barriers found (gas phase, electronic energies; products apart; closed-shell steps only; machine-learned potential)

# CN(C=O)[Si@@]1(O)O[C@@H]1O
→ CN(C=O)[Si](O)(O)C=O: Ea = 70 ± 3 kJ/mol   ΔE -131 ± 3 kJ/mol
→ CN(C=O)[Si](=O)C(O)O: Ea = 211 ± 3 kJ/mol   ΔE 115 ± 3 kJ/mol
→ CN(C=O)[SiH](O)O[C]O: Ea = 275 ± 3 kJ/mol   ΔE 19 ± 3 kJ/mol
→ C.O=C=N[Si@@]1(O)O[C@@H]1O: Ea = 415 ± 3 kJ/mol   ΔE -17 ± 3 kJ/mol

# O=C1CC[SiH2]C1PS
→ O=C(/C=P/S)CC[SiH3]: Ea = 242 ± 3 kJ/mol   ΔE 87 ± 2 kJ/mol
→ O=C1CC[SiH2]C1.P=S: Ea = 281 ± 2 kJ/mol   ΔE 103 ± 2 kJ/mol
→ CC[SiH2]C=C=O.P=S: Ea = 289 ± 2 kJ/mol   ΔE 144 ± 2 kJ/mol
→ O=CCC/[SiH]=C/PS: Ea = 297 ± 2 kJ/mol   ΔE 165 ± 2 kJ/mol
→ OC1=CC[SiH2]C1PS: Ea = 297 ± 2 kJ/mol   ΔE 34 ± 2 kJ/mol

# CC(N)OC(F)=C=N
→ CC=N.N=CC(=O)F: Ea = 88 ± 3 kJ/mol   ΔE -96 ± 2 kJ/mol
→ C=CN.N=CC(=O)F: Ea = 111 ± 3 kJ/mol   ΔE -83 ± 2 kJ/mol

# CCCC(N)CN=S
→ C=NS.CCCC=N: Ea = 88 ± 9 kJ/mol   ΔE 27 ± 9 kJ/mol
→ CCCC1CNSN1: Ea = 162 ± 9 kJ/mol   ΔE -81 ± 9 kJ/mol
→ CCCC(N)/C=N\S: Ea = 223 ± 9 kJ/mol   ΔE -67 ± 9 kJ/mol

# CC1=C[SiH2]C(=O)N1C
→ C/C(C=[SiH-])=[N+](\C)C=O: Ea = 222 ± 2 kJ/mol   ΔE 181 ± 2 kJ/mol
→ CC1=[N+](C)C([O-])=[SiH]C1: Ea = 234 ± 2 kJ/mol   ΔE 130 ± 2 kJ/mol

# CC#Cc1c[nH]cc1CC
→ CC#CC1=C(CC)C=NC1: Ea = 201 ± 3 kJ/mol   ΔE 51 ± 3 kJ/mol